[1,2] shift of a group, calculated barrier and reaction energy (gas phase, no zero-point energy; closed-shell steps only)

(barrier, reaction energy; kcal/mol)
C=C=C1OC(C)=C1O | C=C1[C]OC(C)=C1O | 48 ± 1 | -5 ± 1
F[C@@H]1C[C@@H]1P | FC1CC=[PH2]1 | 56 ± 2 | 38 ± 1
NC1=C(Cl)C(O)C1 | OC1C[NH2+][C-]=C1Cl | 85 ± 2 | 41 ± 1
CCNC(=C=O)C(=O)SC | CC[NH+]=C=C([O-])C(=O)SC | 45 ± 1 | 25 ± 1
C=CC(=O)B(C)C(C)=C(C)C | C=C[B-](C)(C#[O+])C(C)=C(C)C | 22 ± 1 | -3 ± 1
O=C1B[C@@H]2N[C@@H]2C1=O | O=C1[BH-](C#[O+])C2NC12 | 16 ± 1 | -2 ± 1
C=C(C)N1OCCN(C)P1 | C=C(C)N=[PH]1OCCN1C | 44 ± 2 | -51 ± 1
S=C1OC2=CN1C2 | S=C1O[C]C2CN12 | 8 ± 2 | -58 ± 2
NSC1(N)CC(=O)N=C=C1N | NSC1(N)CC([O-])=NC1=C=[NH2+] | 17 ± 1 | -8 ± 1
CC[SiH]1CCSCC1 | [CH2-][S+]1CC[SiH](CC)C1 | 84 ± 2 | 53 ± 1
CC(CCN)P(C)CF | C=P(C)(F)C(C)CCN | 61 ± 1 | -13 ± 1
N#C/C=[O+]/CB(O)O | [C-]#[N+]/C=[O+]/CB(O)O | 52 ± 1 | 12 ± 1